Calculated reactions (electronic energies, gas phase; from a machine-learned potential)

From C=NC1=CC1(C)CN

| product | barrier (kcal/mol) |
|---|---|
| C=N[C]/C=C(/C)CN | 22 ± 1 |
| C=N[C]/C=C(\C)CN | 27 ± 1 |
| CC12C=C1[N-]C[NH2+]C2 | 30 ± 1 |
| C=C(C=C=NC)CN | 30 ± 1 |

---

From NCc1ccnc(CCO)n1

| product | barrier (kcal/mol) |
|---|---|
| C=C1N=C(CN)C=CN1.C=O | 46 ± 1 |
| NCC1=N[C@H]2[C@H](CO)N2C=C1 | 88 ± 2 |
| C=O.Cc1nccc(CN)n1 | 94 ± 1 |